Calculated reactions, lowest barriers found (electronic energies, gas phase; products apart; closed-shell steps only; ±0.8 kcal/mol)

Start: CC1=C=CCC[C@@]1(C)[C@@H](C)N

| product | reaction energy (kcal/mol) | barrier (kcal/mol) |
|---|---|---|
| CC1=C=CCCC1C.CC=N | +18.0 | 95.6 |